Calculated reactions (electronic energies, gas phase; relative to separate molecules; closed-shell steps only; ±0.6 kcal/mol)

product, barrier (kcal/mol)

Start: CNCC(C)=S.OCCC1CN1
CNC[C@@](C)(S)OCC[C@H]1CN1	28

Start: S=C=C1CC2C=C2ON1
O=C1C=CCC(=C=S)N1	5

Start: CC[N+](C)(C)C
C=C.C[NH+](C)C	75
C=[N+](C)C.CC	85
C.CC=[N+](C)C	101